Easiest reactions found, calculated (gas phase, no zero-point energy; reactants and products apart; closed-shell steps only; machine-learned potential, ±0.8 kcal/mol)

Start: CO/C=C(/C)C(=O)C(C)=C=N
- CO/C=C(C)\C(O)=C(/C)C#N: barrier 27.9 kcal/mol, ΔE = -15.9 kcal/mol  ([1,5] hydrogen shift)
- C/C=C/OC.CC(=C=O)C#N: barrier 48.2 kcal/mol, ΔE = +9.6 kcal/mol

* * *

Start: CCC(=O)NC.NC=C(N)N
- CC[C@@](O)(NC)[C@H](N)C(=N)N: barrier 20.4 kcal/mol, ΔE = -4.3 kcal/mol  (addition)
- C/C=C(/NC)OC(N)(N)CN: barrier 34.4 kcal/mol, ΔE = +8.8 kcal/mol  (addition)

* * *

Start: C=CCC#CN(O)C1(C)NN1
- C=CCC=C=NO.CC1=NN1: barrier 48.6 kcal/mol, ΔE = +14.3 kcal/mol
- C#C.C=C=CN(O)C1(C)NN1: barrier 75.9 kcal/mol, ΔE = +32.9 kcal/mol  (loss of acetylene)
- C=CC/C=C1\N(O)C2(C)NN12: barrier 81.9 kcal/mol, ΔE = -10.9 kcal/mol